Calculated reactions, lowest barriers found (gas phase, electronic energies; relative to the pair in contact; products in contact; closed-shell steps only)

Start: C=[N+]([O-])[O-].O=C1C=C(Oc2ccccc2)C(=O)O1
1. C=[N+]([O-])OC1(Oc2ccccc2)C=C([O-])OC1=O; Ea = 6.6 ± 1.3 kcal/mol, energy change +5.8 ± 1.3 kcal/mol  (addition)


Start: C=[N+]([O-])[O-].CN(C)/C=C\C#N
1. C/N=C\[CH-]C#N.C=[N+]([O-])OC; Ea = 42.6 ± 0.8 kcal/mol, energy change +25.3 ± 0.8 kcal/mol  (substitution at carbon)
2. CN(/C=C\C#N)CN=O.C[O-]; Ea = 88.6 ± 2.2 kcal/mol, energy change +9.8 ± 0.8 kcal/mol


Start: C=[N+]([O-])[O-].COC(=O)/C=C/C1CCC1
1. CO/C([O-])=C/C=C/CCCC[N+](=O)[O-]; Ea = 34.5 ± 1.0 kcal/mol, energy change -17.7 ± 1.0 kcal/mol


Start: C=[N+]([O-])[O-].c1ccccc1
1. [CH]N([O-])OC1C=CC=CC1; Ea = 78.3 ± 0.7 kcal/mol, energy change +60.7 ± 0.7 kcal/mol  (addition)